Loss of hydrogen sulfide, calculated barrier and reaction energy (gas phase, no zero-point energy; products apart; closed-shell steps only; ±0.6 kcal/mol)

barrier, reaction energy in kcal/mol
CCCC(C)(C)CC(C)S>>C=CCC(C)(C)CCC.S  68.5  20.1
C=C(CBr)CC(C)S>>C=CCC(=C)CBr.S  70.9  21.7
C=C(S)CSC(C)(C)F>>C#CCSC(C)(C)F.S  86.2  35.9
CCC(S)NOC>>C/C=C/NOC.S  56.8  21.4
CC/C(NS)=C(/C)O>>C=C(O)C(=N)CC.S  38.1  -3.6
CC(C)C(C)(S)C[SiH3]>>C=C(C[SiH3])C(C)C.S  61.4  18.4